Calculated start, saddle point and product (gas phase, electronic energies; from a machine-learned potential, ±3 kJ/mol)

C(=C\C1CO1)/OCC1CC1 → O=CC/C=C/OCC1CC1

22
reactant, positions in Å
C -1.39 -1.71 0.54
C -0.41 -0.97 0.02
O -0.16 0.29 0.45
C 0.84 0.96 -0.31
C -1.65 -3.09 0.09
C -0.77 -4.21 0.44
O -0.75 -3.64 -0.87
C 1.06 2.31 0.29
C 1.57 3.41 -0.61
C 0.15 3.44 -0.11
H -2.03 -1.30 1.31
H 0.22 -1.36 -0.77
H 1.77 0.37 -0.29
H 0.52 1.06 -1.35
H -2.69 -3.33 -0.12
H 0.10 -4.01 1.04
H -1.17 -5.22 0.48
H 1.42 2.31 1.31
H 1.73 3.16 -1.65
H 2.27 4.11 -0.19
H -0.63 3.21 -0.81
H -0.11 4.17 0.64

22
transition state, 191 kJ/mol above the reactant
C -1.80 -1.54 0.20
C -0.59 -0.95 -0.09
O -0.27 0.23 0.43
C 0.90 0.85 -0.14
C -2.04 -2.86 -0.16
C -0.96 -3.80 -0.50
O -1.07 -4.57 -1.56
C 1.23 2.07 0.65
C 1.88 3.21 -0.06
C 0.45 3.32 0.38
H -2.54 -0.95 0.71
H 0.11 -1.38 -0.80
H 1.72 0.12 -0.12
H 0.68 1.11 -1.17
H -3.05 -3.25 -0.19
H 0.04 -3.31 -0.40
H -0.94 -4.37 0.48
H 1.53 1.89 1.67
H 2.07 3.10 -1.12
H 2.63 3.77 0.47
H -0.32 3.28 -0.37
H 0.23 3.97 1.22

22
product, -86 kJ/mol relative to the reactant
C -1.46 -1.76 0.68
C -0.54 -1.01 0.09
O -0.19 0.21 0.57
C 0.87 0.84 -0.15
C -1.87 -3.11 0.14
C -0.73 -3.77 -0.58
O -0.72 -4.03 -1.76
C 1.18 2.15 0.48
C 1.76 3.23 -0.38
C 0.34 3.34 0.12
H -1.94 -1.40 1.58
H -0.03 -1.32 -0.82
H 1.74 0.18 -0.15
H 0.57 0.99 -1.19
H -2.73 -3.05 -0.53
H 0.15 -4.00 0.05
H -2.15 -3.76 0.98
H 1.54 2.09 1.50
H 1.91 3.01 -1.43
H 2.50 3.88 0.05
H -0.45 3.17 -0.59
H 0.13 4.06 0.89

Bond lengths, start to saddle to product (Å; atoms in order): C5–O7 1.43, 2.41, 2.40; C6–H17 1.08, 1.14, 2.10; C5–H17 2.22, 1.98, 1.09


CCCC(C)(O)CCBr → C=C(CCC)CCBr.O (loss of water)

24
reactant, positions in Å
C -0.87 -1.85 2.29
C -0.60 -0.58 1.50
C -0.37 -0.88 0.02
C -0.20 0.32 -0.90
C -1.45 1.20 -0.92
O -0.02 -0.27 -2.19
C 1.01 1.19 -0.53
C 2.37 0.55 -0.76
Br 3.04 0.86 -2.56
H -1.00 -1.64 3.35
H -1.78 -2.35 1.94
H -0.05 -2.56 2.19
H -1.45 0.10 1.62
H 0.27 -0.08 1.92
H 0.50 -1.52 -0.08
H -1.22 -1.46 -0.37
H -2.33 0.59 -1.11
H -1.58 1.72 0.03
H -1.36 1.94 -1.71
H 0.36 0.38 -2.79
H 0.97 2.13 -1.07
H 0.93 1.44 0.53
H 3.13 0.97 -0.11
H 2.35 -0.53 -0.64

24
transition state, 283 kJ/mol above the reactant
C -0.87 -2.11 2.14
C -0.62 -0.73 1.55
C -0.43 -0.80 0.03
C -0.28 0.56 -0.57
C -1.46 1.32 -0.85
O -0.13 0.02 -2.40
C 0.99 1.33 -0.31
C 2.31 0.63 -0.62
Br 2.99 1.07 -2.40
H -1.01 -2.06 3.22
H -1.77 -2.56 1.71
H -0.04 -2.78 1.94
H -1.46 -0.07 1.77
H 0.26 -0.29 2.02
H 0.43 -1.43 -0.20
H -1.29 -1.28 -0.43
H -2.40 0.89 -0.54
H -1.38 2.40 -0.82
H -1.06 0.82 -2.09
H 0.60 0.41 -2.90
H 0.95 2.29 -0.81
H 0.98 1.54 0.76
H 3.10 0.95 0.05
H 2.23 -0.45 -0.60

24
product, 37 kJ/mol relative to the reactant
C -0.80 -2.28 1.94
C -0.55 -0.81 1.63
C -0.48 -0.56 0.12
C -0.36 0.89 -0.24
C -1.28 1.51 -0.99
O -0.42 -0.78 -3.27
C 0.83 1.65 0.29
C 2.17 1.08 -0.12
Br 2.43 1.20 -2.04
H -0.85 -2.46 3.02
H -1.74 -2.61 1.51
H -0.01 -2.91 1.53
H -1.35 -0.20 2.06
H 0.37 -0.49 2.11
H 0.37 -1.12 -0.29
H -1.37 -0.97 -0.36
H -2.14 0.97 -1.37
H -1.18 2.55 -1.25
H -0.24 0.00 -2.75
H 0.42 -0.98 -3.68
H 0.77 2.70 -0.02
H 0.81 1.64 1.39
H 2.99 1.63 0.32
H 2.27 0.03 0.13

Changing bonds at start, saddle and product (Å; atoms numbered as listed): C4–O6 1.43, 1.91, 3.47; C5–H19 1.09, 1.39, 2.53; O6–H19 2.63, 1.26, 0.96